Calculated relative energies of isomers, kJ/mol (electronic energies, gas phase; best shapes found; from a machine-learned potential)

isomer,energy
CC1CSC(=O)S1,0
C/C=C/SC(=O)S,89 ± 2
C=CCSC(O)=S,111 ± 2
CC1C=[S+][C-](O)S1,268 ± 2
CC(C[S-])[S+]=C=O,293 ± 9